Calculated reactions, lowest barriers found (gas phase, no zero-point energy; products apart; from a machine-learned potential)

reaction, barrier, reaction energy (kcal/mol)
NP1CC1CF >> NPC/C=C/F  49.4 ± 0.4  +2.1 ± 0.4
NP1CC1CF >> N=PCCCF  59.7 ± 2.1  +3.0 ± 0.4
NP1CC1CF >> N/P=C/CCF  63.9 ± 0.5  -1.4 ± 0.4
NP1CC1CF >> C=C1CP1N.F  70.7 ± 0.4  +21.0 ± 0.4
NP1CC1CF >> C=CP(N)CF  72.4 ± 0.4  +1.3 ± 0.4
NP1CC1CF >> NP1CCC1F  80.3 ± 0.4  -4.8 ± 0.4